[R]C#C with acetic acid (addition): calculated barriers against R (electronic energies, gas phase; relative to separate molecules; lowest routes found; from a machine-learned potential)

R = methoxycarbonyl: C#CC(=O)OC.CC(=O)O → C=C(OC(C)=O)C(=O)OC

barrier, eV
C#CC(N)=O.CC(=O)O → C=C(OC(C)=O)C(N)=O: 1.21 ± 0.03
C#CP(C)C.CC(=O)O → C=C(OC(C)=O)P(C)C: 1.30 ± 0.03
C#CB(O)O.CC(=O)O → C=C(OC(C)=O)B(O)O: 1.33 ± 0.03
C#C.CC(=O)O → C=COC(C)=O: 1.36 ± 0.01
C#CC(=O)OC.CC(=O)O → C=C(OC(C)=O)C(=O)OC: 1.38 ± 0.02